Isomers by computed energy, kcal/mol (gas phase, no zero-point energy; best shapes found; ±0.6 kcal/mol)

C/C(=N\SS)OCN  0.0
CC1(NSS)NCO1  14.9
C/C(=[NH+]\S[S-])OCN  18.1

---

C=C1C[C@@H]2CC(F)=C[C@H]12  0.0
C#CC/C=C/C(=C)CF  25.8
C#CCC1C=C(CF)C1  35.4
FC[C@]12C=C=C[C@H](C1)C2  53.7

---

C=C1CC(CN)CC1(C)C  0.0
C=C1CNC(C)(C(C)C)C1  4.5
C=C(CN)CC(C)=C(C)C  14.9

---

C=C(F)C1=CC=CC1  0.0
C=C1C=C(F)C(=C)C1  1.2
C#CCC(=C)C(=C)F  36.1